Ring opening, calculated reaction energy and barrier (gas phase, electronic energies; ±0.6 kcal/mol)

reaction energy, barrier in kcal/mol
N#CC1=C(NCO)N1 → N#CC(=N)[C]NCO: -16.8, 20.5
CCC1(C)CC(N)=C1Br → C=C(N)/C(Br)=C(/C)CC: -2.0, 36.3
C=CC1=CNC1C → C=C/C(C=N)=C\C: -14.6, 28.3
CC/C(=C\F)SC1NO1 → CC/C(=C\F)S/C=[NH+]/[O-]: -9.1, 34.4
C=C(C)C1(OOC)C=CO1 → C=C(C)/C(=C/C=O)OOC: -24.3, 20.4